Computed reactions, easiest found (gas phase, no zero-point energy; products in contact; from a machine-learned potential)

product, barrier, reaction energy (kcal/mol)

Reactions of COc1ccc(C(Cl)C[S-])cc1
COc1ccc(C2CS2)cc1.[Cl-]	5.0 ± 0.8	-11.3 ± 0.8
COC1=CC2SCC=C2C=C1.[Cl-]	27.4 ± 0.9	4.7 ± 0.9
C=C(Cl)c1ccc(OC)cc1.[SH-]	41.4 ± 0.8	12.3 ± 0.8
C=CCl.COc1ccc([S-])cc1	62.3 ± 0.8	16.1 ± 0.8
COC1=C/C=C=CCS/C=C\1.[Cl-]	79.1 ± 0.8	45.9 ± 0.8

Reactions of [S-]CC(Cl)Br
ClC1CS1.[Br-]	4.6 ± 0.5	-15.2 ± 0.5
BrC1CS1.[Cl-]	10.7 ± 0.3	-8.5 ± 0.3
SC[C-](Cl)Br	38.0 ± 0.4	29.8 ± 0.4

Reactions of Cc1ccc(C(Cl)C[S-])cc1
CC1=CC2SCC=C2C=C1.[Cl-]	28.1 ± 0.8	4.8 ± 0.8
CC12C=CC(=CCS1)C=C2.[Cl-]	58.6 ± 0.8	47.5 ± 0.8
Cc1ccc(SC[CH-]Cl)cc1	59.0 ± 0.8	45.1 ± 0.8
Cc1ccc(/C=C\S)cc1.[Cl-]	62.4 ± 0.8	-8.4 ± 0.8

Reactions of [S-]CC(Cl)c1ccncc1
C1=CC2=CCSC2C=N1.[Cl-]	30.1 ± 0.7	7.1 ± 0.7
SCC(Cl)=C1C=C[N-]C=C1	35.6 ± 0.7	17.3 ± 0.7
Cl[CH-]CSc1ccncc1	54.4 ± 0.7	44.5 ± 0.7
S/C=C\c1ccncc1.[Cl-]	62.8 ± 0.7	-8.0 ± 0.7
SCC(Cl)c1c[c-]ncc1	74.6 ± 0.7	54.9 ± 0.7
C1=CN2C=CC1=CCS2.[Cl-]	80.1 ± 0.7	66.7 ± 0.7

Reactions of O=C(O)CC(Cl)C[S-]
O=C(O)CC1CS1.[Cl-]	10.4 ± 0.6	-5.6 ± 0.6
O=C(O)/C=C\CS.[Cl-]	18.4 ± 0.6	-4.0 ± 0.6
O=C(O)/C=C/CS.[Cl-]	21.4 ± 0.6	-5.0 ± 0.6
O=C(O)C/C=C/S.[Cl-]	45.1 ± 0.6	-1.0 ± 0.6
O=C(O)C[C-](Cl)CS	48.4 ± 0.6	43.3 ± 0.6

Reactions of COC(Cl)C[S-]
COC1CS1.[Cl-]	1.8 ± 0.4	-9.9 ± 0.4
CO[C]CS.[Cl-]	43.1 ± 0.4	36.3 ± 0.4
CSCC=O.[Cl-]	48.1 ± 0.5	-26.9 ± 0.4

Reactions of CC(=O)NC(Cl)C[S-]
CC(=O)NC1CS1.[Cl-]	10.0 ± 0.6	-15.6 ± 0.6
C/C([O-])=N/C(Cl)CS	12.0 ± 0.6	9.3 ± 0.6
C=C([O-])NC(Cl)CS	34.2 ± 0.6	30.8 ± 0.6
CC(=O)SCC=N.[Cl-]	37.9 ± 0.6	4.3 ± 0.6

Reactions of O=C(O)C(Cl)C[S-]
O=C([O-])C(Cl)CS	3.6 ± 0.5	2.6 ± 0.5
O=C(O)C1CS1.[Cl-]	12.1 ± 0.5	1.0 ± 0.5
[O-]/C(O)=C(/Cl)CS	44.5 ± 0.5	22.8 ± 0.5
O=C(O)SC[CH-]Cl	57.6 ± 0.5	53.8 ± 0.5

Reactions of NC(=O)C(Cl)C[S-]
N=C([O-])C(Cl)CS	14.2 ± 0.5	13.8 ± 0.5
N/C([O-])=C(/Cl)CS	41.2 ± 0.5	26.1 ± 0.5
NC(=O)/C=C/S.[Cl-]	41.8 ± 0.5	-14.1 ± 0.5
NC(=O)C1CS1.[Cl-]	42.3 ± 0.5	-14.7 ± 0.5
N/C([O-])=C(\Cl)CS	43.5 ± 0.5	23.5 ± 0.5
N=C([O-])SCCCl	54.4 ± 0.5	8.6 ± 0.5
N=C(O)C(Cl)C[S-]	55.9 ± 0.5	16.7 ± 0.5

Reactions of CC(=O)C(Cl)C[S-]
CC(=O)C1CS1.[Cl-]	4.9 ± 0.5	-9.6 ± 0.5
C=C([O-])C(Cl)CS	23.9 ± 0.5	18.7 ± 0.5
C/C([O-])=C(\Cl)CS	37.8 ± 0.5	14.6 ± 0.5
CC(=O)/C=C/S.[Cl-]	40.9 ± 0.5	-17.5 ± 0.5
CC(=O)SC[CH-]Cl	44.8 ± 0.5	41.4 ± 0.5

Reactions of [S-]CC(Cl)c1cccs1
[Cl-].c1csc(C2CS2)c1	5.3 ± 0.6	-9.7 ± 0.6
C1=CC2SCC=C2S1.[Cl-]	29.4 ± 0.7	-1.5 ± 0.6
[Cl-].[S-]C/C=C1\C=CC=[S+]1	34.1 ± 2.1	27.6 ± 2.1
C=C(Cl)c1cccs1.[SH-]	38.6 ± 0.6	11.9 ± 0.6
SC[C-](Cl)c1cccs1	45.3 ± 0.7	23.9 ± 0.6
Cl[C@H]1CS[C@H]2[CH-]C=C1S2	53.4 ± 0.6	43.6 ± 0.7

Reactions of OCCC(Cl)C[S-]
OCCC1CS1.[Cl-]	9.1 ± 0.5	-4.1 ± 0.5
OC/C=C/CS.[Cl-]	32.2 ± 0.5	-1.4 ± 0.5
OCC[C-](Cl)CS	47.0 ± 0.5	41.6 ± 0.5